Computed reactions, easiest found (gas phase, electronic energies; reactants and products apart; closed-shell steps only)

# CCO[C@]1(C)CC[C@@H]1CC
- CCC1CC=C1C.CCO: ΔE = 20.9 ± 0.4 kcal/mol, Ea = 72.1 ± 0.4 kcal/mol  (loss of ethanol)
- C=C.CC[C@H]1CC[C@@]1(C)O: ΔE = 17.9 ± 0.4 kcal/mol, Ea = 73.2 ± 0.4 kcal/mol  (loss of ethylene)
- C=C(CCCCC)OCC: ΔE = -5.0 ± 0.4 kcal/mol, Ea = 99.3 ± 0.4 kcal/mol

# O=C1C=CC[BH-]1C=C=[O+]PO
- OPOC1=C[BH-]2CC=CC2=[O+]1: ΔE = -22.8 ± 0.8 kcal/mol, Ea = 3.2 ± 0.8 kcal/mol  (ring closure (ring of 5))

# C=C1C(=O)N1F.Cc1ncc(F)o1
- CC1(F)OC(F)=CN1CC1=NC1=O: ΔE = -59.9 ± 0.9 kcal/mol, Ea = 11.4 ± 0.9 kcal/mol
- C[C@]12C[C@]3(C(=O)N3F)[C@](F)(C=N1)O2: ΔE = -25.1 ± 0.9 kcal/mol, Ea = 16.3 ± 0.9 kcal/mol  ([4+2] cycloaddition)